Addition: 25 computed examples (electronic energies, gas phase; relative to separate molecules; closed-shell steps only)

(reaction energy; kcal/mol)
C=COC.N/C=C\C=O>>COC(C)/C(N)=C/C=O  -25.4 ± 0.6
C=CC(=C)OC.COCN>>C/C=C(\CC(N)OC)OC  -23.1 ± 0.7
C=COC.NCC(F)F>>COC(C)NCC(F)F  -21.2 ± 0.6
NCc1ccco1.c1c[nH]cn1>>NC[C@@H]1OC=C[C@H]1n1ccnc1  -4.0 ± 0.8
CS(=O)(=O)CN.O>>CS(=O)(O)(O)CN  +36.8 ± 0.5
NO.O=C/C=C/c1ccco1>>O=CC/C=C1/OC=CC1NO  +3.4 ± 0.8
C#N.O=C/C=C/O>>C=NC(O)C=C=O  +1.8 ± 0.5
CS.O=C/C=C\Cl>>CSC(O)/C=C\Cl  -13.0 ± 0.5
C=P.O=C/C=C/Oc1ccccc1>>C=PO/C=C\COc1ccccc1  -23.9 ± 0.9
C1COCN=N1.NNC1=C(F)C1>>NN[C@@]1(N2CCOC=N2)C[C@H]1F  -65.7 ± 0.8
BC.O=C/C=C/c1ccco1>>BCC1(/C=C/C=O)C=CCO1  +3.0 ± 0.8
C#N.CC(=O)N/C=C\C=O>>CC(=O)NC(C=N)C=C=O  +0.6 ± 0.7
C=CC=C.O=C/C=C/S>>C=C=CCC(O)/C=C/S  +2.7 ± 0.6
O=C/C=C/Oc1ccccc1.c1cc[nH]c1>>O/C=C\C(Oc1ccccc1)c1ccc[nH]1  -15.5 ± 1.1
C=CC(=C)C.NCc1ccco1>>C=C(C)CCC1C=CO/C1=C\N  -7.8 ± 0.8
BO.O=C/C=C\CF>>OBO/C=C\CCF  -56.4 ± 0.6
NO.O=C/C=C/c1ccco1>>ONC(O)/C=C/c1ccco1  -9.6 ± 0.8
C=CO.O=C/C=C\c1ccncc1>>O=CCC(CC=O)c1ccncc1  -30.5 ± 0.9
C=C/C=C/OC.CP(C)CN>>CO/C=C/[C@@H](C)[C@@H](N)P(C)C  -21.6 ± 0.8
C=N/C(C)=C/S.NNC(N)=S>>C=N[C@@](C)(C=S)[C@](N)(S)NN  +9.6 ± 0.8
C=CC(=C)C.NC[SiH3]>>C/C=C(/C)C[SiH2]CN  -31.6 ± 0.6
CP(C)/C=C/C=O.NN>>CP(C)/C=C/C(O)NN  -11.5 ± 0.6
C#CCN.O=CO>>C=C(CN)OC=O  -27.2 ± 0.5
O=C/C=C/CO.c1cc[nH]c1>>O=C=C[C@@H](CO)[C@@H]1C=CNC1  +0.8 ± 0.8
C[Si](C)(C)/C=C/C=O.NO>>C[Si](C)(C)CC(C=O)NO  -18.7 ± 0.7